Computed reactions, easiest found (gas phase, electronic energies; products apart; closed-shell steps only; ±0.5 kcal/mol)

Reactions of CC[C@@]1(Cl)[C@H](N)[C@@]1(F)OC

| product | barrier (kcal/mol) | reaction energy (kcal/mol) |
|---|---|---|
| CC/C(C=N)=C(/F)OC.Cl | 31 | -1 |

Reactions of OC=C=COCO

| product | barrier (kcal/mol) | reaction energy (kcal/mol) |
|---|---|---|
| C=O.O=C/C=C/O | 27 | -13 |
| O=C/C=C/OCO | 39 | -27 |
| C#CC=O.OCO | 47 | +10 |
| C=O.OC=C=CO | 52 | +15 |
| OCC1=COCO1 | 66 | -19 |

Reactions of CCCON(C)CNC

| product | barrier (kcal/mol) | reaction energy (kcal/mol) |
|---|---|---|
| C=NCNC.CCCO | 58 | -14 |

Reactions of CC1=CCN=NC1

| product | barrier (kcal/mol) | reaction energy (kcal/mol) |
|---|---|---|
| C=CC(=C)C.N#N | 12 | -40 |
| Cc1ccnnc1.[H][H] | 43 | +3 |
| CC12CC=NN1C2 | 53 | +7 |
| CC1=CCN=[NH+][CH-]1 | 58 | +9 |
| C[C@@H]1C=NN2C[C@H]12 | 63 | +10 |
| C#CC.C=NN=C | 81 | +50 |